[1,5] hydrogen shift: 6 computed examples (electronic energies, gas phase; closed-shell steps only)

barrier, reaction energy in kJ/mol
C=NN1C(=O)CN=NC1=O → C=Nn1c(O)nncc1=O: 332 ± 3, -55 ± 3
CN/C=C(\C=N)OCSC → C/N=C/C(=C\N)OCSC: 36 ± 3, -8 ± 3
CC(=C=CO)C=C=N → C/C(C#CO)=C/C=N: 201 ± 2, -2 ± 2
C=C(/C=C(\C)NC)C(C)=O → C=C(/C=C(\C)C(C)=O)NC: 152 ± 3, -4 ± 3
CCC(=CC(C)=O)CC → C/C=C(\C=C(\C)O)CC: 139 ± 2, +29 ± 2
C=C/C=C(C)\C=C(\C)O → C=CC/C(C)=C\C(C)=O: 115 ± 2, -14 ± 2